Addition, calculated (electronic energies, gas phase; relative to separate molecules; closed-shell steps only; machine-learned potential, ±0.6 kcal/mol)

(barrier, reaction energy; kcal/mol)
- BO.Clc1ccco1 → BOC1C=C(Cl)OC1: 52, 1
- C#N.O=CC1CC1 → N=C[C@H]1C[C@H]1C=O: 94, -9
- N#Cc1ccco1.O=COO → N#C[C@H]1C=C[C@H](C(=O)OO)O1: 52, -3
- BO.C[Si](C)(C)c1ccco1 → C[Si](C)(C)[C@H]1C=C[C@H](BO)O1: 35, -8
- O=Cc1ccco1.c1c[nH]cn1 → O=Cc1occc1C1C=NCN1: 56, 6
- C=CO.COC(=O)C=O → C=COC(O)(C=O)OC: 38, 2
- C1=CCC=C1.O=C(O)c1ccco1 → O=C(O)c1occc1C1C=CCC1: 44, -22
- C#N.Fc1ccc(-c2ccco2)cc1 → N#CC1(c2ccc(F)cc2)C=CCO1: 45, 0
- C1=CCC=C1.c1coc(-c2ccco2)c1 → C1=C[C@H]([C@H]2C=CCC2)OC=1c1ccco1: 80, 41
- O.O=Cc1cccs1 → O=C[C@H]1C=C[C@H](O)S1: 69, 14